Calculated reaction path (gas phase, no zero-point energy; machine-learned potential, ±0.6 kcal/mol)

O=C1CC=N[SiH](F)[SiH2]1 → F[SiH]1N=CC[SiH2]1.[C-]#[O+] (loss of carbon monoxide)

Reactant (Å):
O -1.26 -2.30 0.31
C -0.84 -1.16 0.35
C 0.32 -0.79 1.27
C 1.57 -0.42 0.48
N 1.67 0.46 -0.42
Si 0.44 1.45 -1.11
F 0.74 1.59 -2.66
Si -1.55 0.27 -0.74
H 0.52 -1.63 1.93
H 0.03 0.07 1.87
H 2.46 -1.01 0.74
H 0.51 2.79 -0.51
H -2.27 -0.27 -1.90
H -2.46 1.03 0.15

Transition state (Å), 43 kcal/mol above it:
O -0.74 -2.86 0.15
C -1.01 -1.81 -0.16
C 0.24 -0.25 1.22
C 1.49 -0.34 0.50
N 1.81 0.43 -0.49
Si 0.55 1.43 -1.06
F 0.70 1.71 -2.62
Si -1.32 0.09 -0.50
H 0.08 -0.98 2.01
H -0.01 0.76 1.58
H 2.16 -1.17 0.73
H 0.44 2.75 -0.41
H -2.16 -0.17 -1.71
H -2.33 0.46 0.51

Product (Å), at -5 kcal/mol:
O -0.11 -3.13 -2.27
C 0.14 -2.16 -1.75
C -0.11 -0.43 1.30
C 1.30 -0.02 0.89
N 1.62 0.83 -0.00
Si 0.32 1.59 -0.89
F 0.50 1.28 -2.44
Si -1.38 0.44 0.18
H -0.17 -1.52 1.30
H -0.26 -0.12 2.33
H 2.10 -0.51 1.44
H 0.41 3.05 -0.74
H -2.19 -0.50 -0.62
H -2.27 1.26 1.02

Bond lengths, start to saddle to product (Å; atoms in order): C2–C3 1.53, 2.44, 3.51; C2–Si8 1.93, 1.96, 3.58; C3–Si8 2.94, 2.35, 1.90


C=CC1=C(F)C(C)=C(Cl)C1 → C=CC1=CC(Cl)C(C)=C1F ([1,5] hydrogen shift)

Reactant (Å):
C 2.27 1.26 -2.01
C 1.99 0.27 -1.14
C 0.73 0.13 -0.46
C 0.37 -0.85 0.40
F 1.13 -1.89 0.77
C -0.99 -0.71 0.92
C -1.63 -1.65 1.87
C -1.46 0.41 0.35
Cl -3.02 1.09 0.59
C -0.46 1.05 -0.56
H 1.54 2.02 -2.25
H 3.23 1.31 -2.49
H 2.74 -0.48 -0.93
H -1.70 -2.64 1.45
H -2.64 -1.30 2.12
H -1.05 -1.72 2.79
H -0.84 1.12 -1.58
H -0.21 2.06 -0.23

Transition state (Å), 39 kcal/mol above it:
C 2.40 1.37 -1.88
C 2.09 0.44 -0.97
C 0.79 0.29 -0.33
C 0.38 -0.81 0.43
F 1.15 -1.88 0.65
C -0.95 -0.75 0.84
C -1.71 -1.78 1.60
C -1.42 0.47 0.33
Cl -2.87 1.27 0.80
C -0.32 1.15 -0.39
H 1.67 2.10 -2.21
H 3.39 1.42 -2.30
H 2.84 -0.29 -0.68
H -1.77 -2.72 1.06
H -2.73 -1.43 1.79
H -1.24 -1.98 2.56
H -1.32 0.46 -0.97
H -0.38 2.16 -0.74

Product (Å), at 6 kcal/mol:
C 2.61 1.61 -1.46
C 2.19 0.69 -0.58
C 0.79 0.38 -0.31
C 0.36 -0.80 0.46
F 1.26 -1.65 0.95
C -0.96 -0.90 0.59
C -1.78 -1.92 1.29
C -1.53 0.28 -0.16
Cl -2.56 1.30 0.89
C -0.33 1.04 -0.65
H 1.91 2.18 -2.05
H 3.66 1.80 -1.60
H 2.92 0.12 -0.02
H -2.39 -2.49 0.59
H -2.45 -1.45 2.01
H -1.13 -2.62 1.83
H -2.17 -0.04 -0.98
H -0.41 1.97 -1.19

Changing bonds at start, saddle and product (Å; atoms numbered as listed): C10–H17 1.09, 1.35, 2.16; C8–H17 2.15, 1.30, 1.09


C[C@H](Cl)N[C@@H](N)[C@H](C)O → C=CN[C@@H](N)[C@H](C)O.Cl (loss of hydrogen chloride)

Reactant (Å):
C -2.54 1.93 -0.55
C -1.16 1.65 0.00
Cl 0.01 2.86 -0.82
N -0.78 0.31 -0.18
C 0.54 -0.07 0.30
N 0.69 0.07 1.73
C 0.77 -1.53 -0.09
C 2.20 -1.97 0.18
O 0.47 -1.61 -1.48
H -2.58 1.71 -1.61
H -2.80 2.98 -0.40
H -3.26 1.30 -0.03
H -1.07 1.94 1.04
H -0.91 0.00 -1.13
H 1.31 0.54 -0.17
H -0.15 -0.24 2.20
H 0.85 1.03 1.99
H 0.07 -2.14 0.48
H 2.43 -1.87 1.24
H 2.89 -1.35 -0.39
H 2.33 -3.01 -0.11
H 0.71 -2.49 -1.79

Transition state (Å), 28 kcal/mol above it:
C -2.58 1.86 -0.42
C -1.66 1.07 0.28
Cl -0.15 3.48 -0.90
N -0.81 0.25 -0.29
C 0.52 -0.10 0.26
N 0.66 0.10 1.67
C 0.81 -1.55 -0.11
C 2.25 -1.92 0.14
O 0.46 -1.66 -1.49
H -2.83 1.57 -1.43
H -1.60 2.75 -0.62
H -3.37 2.32 0.16
H -1.50 1.26 1.33
H -0.89 0.09 -1.28
H 1.23 0.55 -0.25
H -0.04 -0.38 2.21
H 0.70 1.07 1.92
H 0.15 -2.19 0.49
H 2.50 -1.80 1.19
H 2.91 -1.28 -0.45
H 2.43 -2.96 -0.15
H 0.81 -2.49 -1.82

Product (Å), at 18 kcal/mol:
C -2.63 1.81 -0.46
C -1.72 1.18 0.30
Cl 0.44 3.15 -1.60
N -1.07 0.02 -0.01
C 0.30 -0.18 0.47
N 0.41 -0.23 1.91
C 0.81 -1.50 -0.11
C 2.29 -1.70 0.13
O 0.51 -1.46 -1.51
H -2.90 1.43 -1.44
H -0.70 2.73 -1.15
H -3.16 2.67 -0.09
H -1.48 1.59 1.28
H -1.17 -0.28 -0.97
H 0.96 0.62 0.11
H -0.37 -0.76 2.29
H 0.39 0.69 2.31
H 0.23 -2.31 0.36
H 2.50 -1.68 1.19
H 2.85 -0.91 -0.36
H 2.61 -2.66 -0.27
H 0.94 -2.20 -1.93

Changing bonds at start, saddle and product (Å; atoms numbered as listed): C1–H11 1.09, 1.33, 2.25; C2–Cl3 1.87, 3.09, 3.49; Cl3–H11 2.84, 1.65, 1.29